Easiest reactions found, calculated (electronic energies, gas phase; products apart; machine-learned potential, ±0.6 kcal/mol)

Reactions of C[C@]1(/C(O)=N/O)N[C@@H]1F

| product | barrier (kcal/mol) | reaction energy (kcal/mol) | kind |
|---|---|---|---|
| C[C@]1(N=C=O)N[C@@H]1F.O | 43 | -28 | loss of water |
| C[C@@]12[C@@H](F)N1[C@]2(O)NO | 56 | +35 |  |
| C[C@]1(C(=O)NO)N[C@@H]1F | 57 | -3 |  |
| C=C(/C(O)=N/O)C(N)F | 59 | -14 |  |
| C/C(=C(/O)N=O)C(N)F | 75 | +3 |  |